Retro-[4+2] cycloaddition, calculated reaction energy and barrier (gas phase, no zero-point energy; products apart; closed-shell steps only; machine-learned potential)

reaction energy, barrier in kcal/mol
CC1=C=CC(C=N)(C=O)CS1>>C=S.CC#C/C=C(\C=N)C=O  +16.5 ± 0.8  33.5 ± 0.8
C1CC2=NC(C1)NN2>>C=C.C=C1N=CNN1  -7.7 ± 0.6  30.3 ± 0.6
OC1CN=CNC1>>C=CO.C=NC=N  +41.1 ± 0.5  62.0 ± 0.5
CC1=CC2(CSC1)SS2>>C=C(C)C=C1SS1.C=S  +53.7 ± 0.7  63.2 ± 0.6
O=C1CN=CC(O)O1>>C=N/C=C/O.O=C=O  +1.5 ± 0.6  45.7 ± 0.6
CC1=COCC(O)/C1=C\Cl>>C=CO.CC(=C=CCl)C=O  +42.7 ± 0.7  73.8 ± 0.7
C=C=C1NC=CC(C)(N)S1>>C/C(N)=C\C=N.C=C=C=S  +30.3 ± 0.7  36.7 ± 0.8
F[C@@]12C=C[C@@H](CO1)C2>>C=O.FC1=CC=CC1  +20.6 ± 0.6  35.6 ± 0.6
O=C1C=COCO1>>C=O.O=C=CC=O  +34.7 ± 0.3  38.6 ± 0.3
CC1=C=COCO1>>C=O.CC#CC=O  -6.8 ± 0.3  19.7 ± 0.3